Calculated reaction energies (gas phase, no zero-point energy; relative to separate molecules; products apart, ions in contact; closed-shell steps only)

C1CN2NC12
1. [CH-]1CCN=[NH+]1; energy change -72 ± 1 kJ/mol
2. CCC1N=N1; energy change -88 ± 1 kJ/mol
3. N=[N+]1[CH-]CC1; energy change -3 ± 1 kJ/mol


CCC(C)(/C=N\O)C[SiH3]
1. C/C(=C/NO)C[SiH3].C=C; energy change +144 ± 3 kJ/mol
2. CC/C(C)=C\N=O.C[SiH3]; energy change +112 ± 3 kJ/mol
3. C/C(=C\N=O)C[SiH3].CC; energy change +116 ± 3 kJ/mol
4. C.CC/C(=C\N=O)C[SiH3]; energy change +108 ± 3 kJ/mol
5. CCC1(C)C[SiH2]N(O)C1; energy change -82 ± 3 kJ/mol
6. CCC(C)(C#[NH+])C[SiH3].[OH-]; energy change +170 ± 3 kJ/mol
7. CCC(C)(C[SiH3])CN=O; energy change +57 ± 3 kJ/mol


C=C[C@]1(C)CN(C)[C@H]1S
1. C=CC1(C)C[NH+](C)C1[S-]; energy change +58 ± 3 kJ/mol
2. C/C=C(\C)CN(C)C=S; energy change -87 ± 3 kJ/mol
3. C=CC(C)CN(C)C=S; energy change -77 ± 3 kJ/mol


C/C=C(\N)F.C/N=C/CCF
1. CN[C@H](CCF)[C@H](C)C(=N)F; energy change -108 ± 3 kJ/mol
2. C=CC(N)(F)N(C)CCCF; energy change -63 ± 3 kJ/mol
3. CC[C@](N)(F)[C@@H](F)C/C=N/C; energy change -129 ± 3 kJ/mol


C/N=N\C#COC(C)Br
1. C=NN=C=COC(C)Br; energy change -92 ± 3 kJ/mol


CCO[C@H](O)C[C@H](C)CC
1. CCC(C)CC=O.CCO; energy change +60 ± 2 kJ/mol
2. CC.CCC(C)CC(=O)O; energy change -57 ± 2 kJ/mol


C=C(C)C(=O)CC=O
1. C=C(C)C(=C)O.[C-]#[O+]; energy change +36 ± 1 kJ/mol
2. C=C1CC(O)CC1=O; energy change -28 ± 1 kJ/mol
3. C=C(C)/C(O)=C/C=O; energy change -20 ± 1 kJ/mol
4. C=C(C)/C(O)=C\C=O; energy change +33 ± 1 kJ/mol
5. C=C(C)C(=O)/C=C/O; energy change +17 ± 1 kJ/mol
6. CC1(C)OC=CC1=O; energy change -56 ± 1 kJ/mol
7. C=C1COCCC1=O; energy change +12 ± 1 kJ/mol
8. CC1COC=CC1=O; energy change -34 ± 1 kJ/mol
9. CC1=CC(O)CC1=O; energy change -54 ± 1 kJ/mol
10. CC1=C2CC(OC1)O2; energy change +274 ± 2 kJ/mol


N#C[Si](O)(F)Cl.O=C1CCN1F
1. N#C[Si](F)(Cl)OC(=O)CCNF; energy change -100 ± 4 kJ/mol
2. N#C[Si](F)(Cl)OCCN(F)[C]O; energy change +94 ± 4 kJ/mol